[R]C1CS1 with fluoride: calculated barriers for 13 substituents R (electronic energies, gas phase; relative to the pair in contact; lowest routes found)

R = oxiranyl: C1O[C@H]1[C@H]1CS1.[F-] → C=C([S-])C1CO1.F

barrier, kJ/mol
[F-].c1coc(C2CS2)c1 → C=C([S-])c1ccco1.F: 106 ± 3
C1CS1.[F-] → C=C[S-].F: 110 ± 1
C1O[C@H]1[C@H]1CS1.[F-] → C=C([S-])C1CO1.F: 117 ± 2
FC(F)C1CS1.[F-] → C=C([S-])C(F)F.F: 125 ± 2
CCC1CS1.[F-] → C=C([S-])CC.F: 127 ± 2
CC(C)C1CS1.[F-] → C=C([S-])C(C)C.F: 128 ± 2
C1CC(C2CS2)C1.[F-] → C=C([S-])C1CCC1.F: 128 ± 2
COCC1CS1.[F-] → C=C([S-])COC.F: 130 ± 2
COC1CS1.[F-] → C=C([S-])OC.F: 130 ± 2
N#CCC1CS1.[F-] → C=C([S-])CC#N.F: 131 ± 2
C=CCC1CS1.[F-] → C=CCC(=C)[S-].F: 143 ± 2
CC(=O)CC1CS1.[F-] → C=C([S-])CC(C)=O.F: 145 ± 2
[F-].c1ccc(CC2CS2)cc1 → C=C([S-])Cc1ccccc1.F: 149 ± 3